Calculated relative energies of isomers, kJ/mol (gas phase, no zero-point energy; best shapes found; from a machine-learned potential)

CC1=C(Cl)CC=CC1  0
C=C1CCC(C)=C1Cl  3 ± 2
C=C1CC[C@H]2C[C@@]12Cl  64 ± 2
ClC1=C2CCC1CC2  297 ± 9

---

C=CC(BO)SCC  0
C=C(O)CBSCC  56 ± 2
CC[S+]1[BH-](C)C1C=O  97 ± 2
CCSBCC1CO1  131 ± 2
CC[S+]1[BH-]2CC(O)C21  171 ± 2

---

O=C1C(CO)=CSC/C1=C/F  0
[O-]CC1=C(O)/C(=C\F)C[S+]=C1  263 ± 3
O=C1/C(=C\F)C[S+]=CC1C[O-]  331 ± 9

---

O[C@H]1COCN[C@@H](P)N1  0
C=NC(COCN)OP  26 ± 3
NCOCC(O)/N=C\P  32 ± 3

---

C/C(N)=C(\C)C=N  0
C=C(CN)C(C)=N  39 ± 2
CC(=N)C1(C)CN1  74 ± 2
C=[NH+][C-](C)C(C)=N  111 ± 2
C[C@]1(N)N2C[C@@]21C  155 ± 2

---

C[C@H]1OCC[C@@]1(O)CCl  0
CCOC(C)C(=O)CCl  26 ± 3
CCOC(C)/C(O)=C\Cl  55 ± 3
CCO/C(C)=C(/O)CCl  56 ± 3

---

C=CCC(SN)C(=S)CF  0
NS/C=C(/CF)SC1CC1  31 ± 3
N=[S+][CH-]C(CF)SC1CC1  120 ± 3

---

O=C1CCC(c2ccccc2)O1  0
O=C(O)C/C=C/c1ccccc1  25 ± 2
O[C@H]1C=C[C@H](c2ccccc2)O1  113 ± 2

---

CC/C=C/c1cccc(B(O)O)c1  0
OB(O)C1=CC2=CCCCC2C=C1  47 ± 4
CC/C=C/C1=CC=CC2(C1)OB2O  264 ± 4

---

CC=C=CC1CS1  0
CCC#CC1CS1  5 ± 2
CC1C=C=CCS1  28 ± 2
CC=C=C=CCS  43 ± 2